Computed reactions, easiest found (gas phase, no zero-point energy; products apart; closed-shell steps only)

From CC1C=C1OC(=O)C(N)=O
- C/C=C\[C]OC(=O)C(N)=O: energy change 83 ± 3 kJ/mol, activation energy 149 ± 3 kJ/mol  (ring opening)
- CC1C=C1OC(=O)C(=N)O: energy change 52 ± 3 kJ/mol, activation energy 210 ± 3 kJ/mol  ([1,3] hydrogen shift)


From CC/C(C)=C/C(=N)NOC
- C=O.CC/C(C)=C/C(=N)N: energy change -106 ± 3 kJ/mol, activation energy 169 ± 3 kJ/mol  (loss of formaldehyde)
- C=C(/C=C(\N)NOC)CC: energy change 35 ± 3 kJ/mol, activation energy 206 ± 3 kJ/mol  ([1,5] hydrogen shift)
- CC/C(C)=C/C(=N)[N-][OH+]C: energy change 197 ± 3 kJ/mol, activation energy 252 ± 3 kJ/mol  ([1,2] hydrogen shift)


From CC(=O)NC/C(O)=C/C(=O)O
- CC(=O)NCC(=O)C=C(O)O: energy change 25 ± 3 kJ/mol, activation energy 29 ± 3 kJ/mol  ([1,5] hydrogen shift)
- C=NC(C)=O.O=C(O)/C=C\O: energy change 152 ± 3 kJ/mol, activation energy 448 ± 3 kJ/mol


From C/C=C1\SN(C)OC1PN
- CC[C@@]12SN(C)O[C@@H]1P2N: energy change 10 ± 3 kJ/mol, activation energy 204 ± 3 kJ/mol
- CCC1=CON(C)S1.N=P: energy change 148 ± 3 kJ/mol, activation energy 205 ± 3 kJ/mol
- C=NOC(PN)C(=S)CC: energy change -15 ± 3 kJ/mol, activation energy 214 ± 3 kJ/mol
- C/C=C(S)/C=P/N.CN=O: energy change 88 ± 3 kJ/mol, activation energy 230 ± 9 kJ/mol
- C=NS/C(=C\C)C(O)PN: energy change -97 ± 3 kJ/mol, activation energy 237 ± 9 kJ/mol
- C/C=C1\SN(C)OC1=P.N: energy change 90 ± 3 kJ/mol, activation energy 251 ± 3 kJ/mol  (loss of ammonia)


From CC(=O)C/C=C(\O)Cc1ccncc1
- CC(=O)CCC(=O)Cc1ccncc1: energy change -31 ± 4 kJ/mol, activation energy 295 ± 4 kJ/mol  ([1,3] hydrogen shift)


From CO[C@@]1(C)CN[C@@H]1C
- C=C(C)OC.CC=N: energy change 27 ± 2 kJ/mol, activation energy 297 ± 9 kJ/mol  (retro-[2+2] cycloaddition)
- C=[O+][C-](C)C(C)NC: energy change 182 ± 2 kJ/mol, activation energy 365 ± 2 kJ/mol